Easiest reactions found, calculated (gas phase, electronic energies; closed-shell steps only; from a machine-learned potential)

Reactant: O=C(c1cccs1)C1CC1
Product: C/C=C/C(=O)c1cccs1
Barrier: 63.3 ± 2.1 kcal/mol
Reaction energy: -5.9 ± 0.7 kcal/mol

Reactant: O=C(c1cccs1)C1CC1
Product: C=CCC(=O)c1cccs1
Barrier: 63.4 ± 2.1 kcal/mol
Reaction energy: -2.0 ± 0.7 kcal/mol

Reactant: O=C(c1cccs1)C1CC1
Product: C=C(C)C(=O)c1cccs1
Barrier: 76.8 ± 2.1 kcal/mol
Reaction energy: -5.2 ± 0.7 kcal/mol

Reactant: O=C(c1cccs1)C1CC1
Product: O=C(C=C=CC=S)C1CC1
Barrier: 104.9 ± 0.7 kcal/mol
Reaction energy: 47.6 ± 0.7 kcal/mol

Reactant: O=C(c1cccs1)C1CC1
Product: C=C=CC(=S)C(=O)C1CC1
Barrier: 108.8 ± 0.7 kcal/mol
Reaction energy: 50.6 ± 0.7 kcal/mol